Calculated start, saddle point and product (gas phase, electronic energies; ±2 kJ/mol)

O=C=C1CNC(O)O1 → O=C=C(O)CNC=O

Reactant (Å):
O 0.982 -2.748 -1.909
C 0.662 -1.855 -1.220
C 0.360 -0.829 -0.462
C 0.922 0.579 -0.508
N 0.393 1.153 0.736
C -0.826 0.437 0.949
O -1.802 1.019 0.143
O -0.604 -0.918 0.546
H 0.534 1.136 -1.356
H 2.007 0.618 -0.516
H 1.019 0.937 1.501
H -1.114 0.406 1.997
H -2.518 0.384 0.060

Transition state (Å), 111 kJ/mol above it:
O 1.438 -2.811 -1.498
C 0.832 -1.930 -1.024
C 0.072 -0.892 -0.654
C 0.670 0.490 -0.648
N 0.473 0.919 0.750
C -0.770 0.857 1.204
O -1.808 1.228 0.485
O -1.094 -0.998 -0.039
H 0.101 1.169 -1.280
H 1.724 0.539 -0.903
H 1.168 0.580 1.401
H -0.898 0.755 2.276
H -1.892 0.411 -0.110

Product (Å), at -63 kJ/mol:
O 1.306 -2.898 -1.023
C 0.635 -1.949 -0.929
C -0.085 -0.839 -0.884
C 0.577 0.474 -0.622
N 0.533 0.919 0.774
C -0.602 1.003 1.489
O -1.707 0.672 1.088
O -1.440 -0.900 -1.123
H 0.085 1.217 -1.251
H 1.628 0.437 -0.901
H 1.384 1.217 1.215
H -0.449 1.402 2.499
H -1.850 -0.438 -0.372

Bond lengths, start to saddle to product (Å; atoms in order): C6-O8 1.43, 2.26, 3.34; O7-H13 0.96, 1.01, 1.84; O8-H13 2.36, 1.62, 0.97